Easiest reactions found, calculated (gas phase, electronic energies; products apart; from a machine-learned potential)

product, barrier, reaction energy (kJ/mol)

# CN1PCC1(C)Br
C[C-]1C[PH](Br)=[N+]1C	80 ± 3	43 ± 3
Br.C=C1CPN1C	92 ± 2	98 ± 2  (loss of hydrogen bromide)
C/N=C(\C)CPBr	94 ± 2	-46 ± 2
C=C(C)Br.CN=P	290 ± 9	155 ± 2  (retro-[2+2] cycloaddition)
C=C(Br)CPNC	302 ± 2	29 ± 2
CBr.CC12C[PH]1=N2	315 ± 2	85 ± 2  (loss of bromomethane)

# COCC(=O)C(O)C(C)=O
CO[C@H]1C(=O)[C@@H](O)[C@]1(C)O	225 ± 2	65 ± 2
COC[C@]1(O)O[C@@H]1C(C)=O	239 ± 2	77 ± 2
C=C(O)C(O)C(C)=O.C=O	252 ± 2	64 ± 2  (loss of formaldehyde)
COCC(=O)/C(O)=C(/C)O	258 ± 2	7 ± 2  ([1,3] hydrogen shift)
C=C=O.COC/C(O)=C/O	259 ± 2	149 ± 2  (loss of ketene)
COC/C(O)=C(\O)C(C)=O	282 ± 2	-8 ± 2  ([1,3] hydrogen shift)
C=C(O)C(O)C(=O)COC	304 ± 2	56 ± 2  ([1,3] hydrogen shift)
CC(=O)C=O.COCC=O	442 ± 2	104 ± 2

# C/N=C1\C(S)NCC1(O)O
C/N=C1\C([S-])[NH2+]CC1(O)O	118 ± 3	59 ± 3  ([1,3] hydrogen shift)
C/N=C1\C=NCC1(O)O.S	172 ± 3	60 ± 3  (loss of hydrogen sulfide)
C/N=C1/C(=O)CNC1S.O	201 ± 3	57 ± 3  (loss of water)
CN[C@]12[C@@H](S)N1CC2(O)O	383 ± 3	140 ± 3

# C=CNCNCC
C=NCC.CC=N	184 ± 2	54 ± 2
C=CN=C.CCN	215 ± 2	77 ± 2
C/C=N/CNCC	270 ± 2	-17 ± 2  ([1,3] hydrogen shift)
C=CN.C=NCC	270 ± 2	67 ± 2
C=C.C=CNCN	302 ± 2	86 ± 2  (loss of ethylene)